Isomers, calculated energies in kcal/mol (gas phase, no zero-point energy; best shapes found; ±0.7 kcal/mol)

S=C/C=N/CCl < S=C/C=N\CCl < ClCN1C=CS1
0, 4, 14

C=CC1=NOSC1COC < C/C=C(N=O)\C(S)=C/OC < C/C=C(/N=O)C(=S)COC < C=C/C(N=O)=C(\S)COC
0, 10, 14, 16